Isomers by computed energy, kcal/mol (gas phase, no zero-point energy; best shapes found; ±0.6 kcal/mol)

isomer,energy
C[C@H](Cl)[C@@]1(F)CNCN1,0.0
C=NC[C@](N)(F)[C@H](C)Cl,6.4
C=NC[C@](C)(N)[C@@H](F)Cl,13.9